Calculated reaction energies (electronic energies, gas phase; products apart; closed-shell steps only; ±0.6 kcal/mol)

C=C(C)[C:1]1([NH:2]C)C[NH:3]1 → C=C(C)/[C:1](C[NH2:3])=[N:2]\C (rearrangement): broken C1–N3, N2–H4; formed N3–H4; ΔE -14.4 kcal/mol

C=C(C)[C:1]1([NH:2]C)C[NH:3]1 → C=C(C)/[C:1](C[NH2:3])=[N:2]/C (rearrangement): broken C1–N3, N2–H4; formed N3–H4; ΔE -14.2 kcal/mol

C=C(C)[C:1]1(NC)[CH2:2][NH:3]1 → C=C(C)/[C:1](NC)=[N:3]\[CH3:2] (rearrangement): broken C1–C2, N3–H4; formed C2–H4; ΔE -18.9 kcal/mol

C[C:2](C1([NH:3]C)CN1)=[CH2:1] → C[C:2]1([CH3:1])C2(CN2)[N:3]1C (rearrangement): broken N3–H4; formed C1–H4, C2–N3; ΔE 17.7 kcal/mol

C(=[CH2:1])[C@@:2]12NC[C@@H]1O[PH:3][O:4]2 → C(/[CH3:1])=[C:2]1\NCC1O[P:3]=[O:4] (rearrangement): broken C2–O4, P3–H5; formed C1–H5; ΔE -15.5 kcal/mol

C=[CH:1][C@@:2]12NC[C@@H]1OP[O:3]2 → C=[C:1]=[C:2]1NCC1OP[OH:3] (rearrangement): broken C1–H4, C2–O3; formed O3–H4; ΔE 26.3 kcal/mol

C=C[C@:1]12[C@H](C[NH:2]1)O[PH:3][O:4]2 → C=C[C:1](C1C[NH:2][PH:3]O1)=[O:4] (rearrangement): broken C1–N2, P3–O4; formed N2–P3; ΔE -9.8 kcal/mol

C=C[C@:1]12[C@H](C[NH:2]1)OP[O:3]2 → C=C[C:1]1=[N:2]CC1OP[OH:3] (rearrangement): broken C1–O3, N2–H4; formed O3–H4; ΔE 6.6 kcal/mol

C=C1[C@@H](O)[S:1][C@:2]1(C)[NH2:3] → C=C(C(O)[SH:1])[C:2](C)=[NH:3] (rearrangement): broken S1–C2, N3–H4; formed S1–H4; ΔE -3.9 kcal/mol

C=[C:1]1[C@@H:2](O)[S:3][C@:4]1(C)N → C=[C:1]=[C:4](C)N.O[CH:2]=[S:3] (retro-[2+2] cycloaddition): broken C1–C2, S3–C4; ΔE 27.9 kcal/mol

C=C1[C@@](C)(N)[S:3][C@@H:1]1[OH:2] → C=C(C(C)(N)[SH:3])[CH:1]=[O:2] (rearrangement): broken C1–S3, O2–H4; formed S3–H4; ΔE -5.1 kcal/mol

C[C@@]1(N)[C:2](=[CH2:1])[C@@H:3]([OH:4])[S:5]1 → C[C@@]1(N)[C@:2]([CH3:1])([CH:3]=[O:4])[S:5]1 (rearrangement): broken C3–S5, O4–H6; formed C1–H6, C2–S5; ΔE -11.0 kcal/mol

CC[CH:1]([OH:2])[CH2:3][S:4][NH2:5] → CC[CH:1]=[O:2].[CH2:3]=[S:4].[NH3:5] (fragmentation): broken C1–C3, O2–H6, S4–N5; formed N5–H6; ΔE 30.2 kcal/mol

CCC(O)[CH2:1][S:2][NH2:3] → CCC(O)[CH:1]=[S:2].[NH3:3] (loss of ammonia): broken C1–H4, S2–N3; formed N3–H4; ΔE 9.9 kcal/mol

CC[CH:1]([OH:2])[CH2:3]SN → CC/[CH:1]=[CH:3]/SN.[OH2:2] (loss of water): broken C1–O2, C3–H4; formed O2–H4; ΔE 15.0 kcal/mol

C[CH2:1][CH:2](CSN)[OH:3] → C/[CH:1]=[CH:2]/CSN.[OH2:3] (loss of water): broken C1–H4, C2–O3; formed O3–H4; ΔE 15.6 kcal/mol

CC[CH:1]([OH:2])[CH2:3][S:4]N → CC[CH:1]([CH2:3][OH:2])[S:4]N (rearrangement): broken C1–O2, C3–S4; formed C1–S4, O2–C3; ΔE 3.1 kcal/mol

C[CH2:1][CH:2](CSN)[OH:3] → C[CH3:1].NSC[CH:2]=[O:3] (loss of ethane): broken C1–C2, O3–H4; formed C1–H4; ΔE 16.6 kcal/mol

C[N:2](N=[CH2:1])[S:3][CH2:4]C → C/[N:2]=N/[CH3:1].C[CH:4]=[S:3] (fragmentation): broken N2–S3, C4–H5; formed C1–H5; ΔE 11.5 kcal/mol

C=[N:1][N:2](SCC)[CH3:3] → C=[NH:1].CCS[N:2]=[CH2:3] (fragmentation): broken N1–N2, C3–H4; formed N1–H4; ΔE 1.9 kcal/mol

CN(N=[CH2:1])[S:2][CH2:3]C → C/[N+](=N/[CH2:1][CH2:3]C)[S-:2] ([1,4] shift of a group): broken S2–C3; formed C1–C3; ΔE -7.0 kcal/mol

C[N:2](N=[CH2:1])[S:3][CH2:4]C → C/[N:2]=N\[CH3:1].C[CH:4]=[S:3] (fragmentation): broken N2–S3, C4–H5; formed C1–H5; ΔE 20.7 kcal/mol

C=NN(C)[S:1][CH2:2][CH3:3] → C=NN(C)[SH:1].[CH2:2]=[CH2:3] (loss of ethylene): broken S1–C2, C3–H4; formed S1–H4; ΔE 28.4 kcal/mol

C=N[N:1](C)[S:2][CH2:3]C → C=N[NH:1]C.C[CH:3]=[S:2] (fragmentation): broken N1–S2, C3–H4; formed N1–H4; ΔE 13.6 kcal/mol

CC[C@@](C)(Cl)[C@:1](C)([NH2:2])[F:3] → CCC(C)(Cl)[C:1](C)=[NH:2].[FH:3] (loss of hydrogen fluoride): broken C1–F3, N2–H4; formed F3–H4; ΔE 15.1 kcal/mol

CC[C@@:1]([C@](C)(N)F)([CH3:2])[Cl:3] → CC[C:1](C(C)(N)F)=[CH2:2].[ClH:3] (loss of hydrogen chloride): broken C1–Cl3, C2–H4; formed Cl3–H4; ΔE 20.1 kcal/mol

C[C@@](N)(F)[C@@:2](C)([CH2:1]C)[Cl:3] → CC(N)(F)/[C:2](C)=[CH:1]\C.[ClH:3] (loss of hydrogen chloride): broken C1–H4, C2–Cl3; formed Cl3–H4; ΔE 20.5 kcal/mol

CC[C@@](C)(Cl)[C@:1](F)([CH3:2])[NH2:3] → CCC(C)(Cl)[C:1](F)=[CH2:2].[NH3:3] (loss of ammonia): broken C1–N3, C2–H4; formed N3–H4; ΔE 25.5 kcal/mol

CC[C@@](C)(Cl)[C@:1](F)([CH3:2])[NH2:3] → CCC(C)(Cl)[C:1](F)=[NH:3].[CH4:2] (loss of methane): broken C1–C2, N3–H4; formed C2–H4; ΔE 17.7 kcal/mol